Lowest calculated barriers found (gas phase, electronic energies; closed-shell steps only; from a machine-learned potential, ±0.6 kcal/mol)

From C=CC1(C)CCCN1C

| product | reaction energy (kcal/mol) | barrier (kcal/mol) |
|---|---|---|
| C=CC(=C)CCCNC | 11.1 | 64.9 |
| C/C=C(/C)CC/C=N\C | 6.6 | 69.2 |
| C=CC1(C)C[CH-]C[NH+]1C | 70.1 | 74.8 |
| C/C=C\C1(C)CCCN1 | -4.7 | 106.3 |